Lowest calculated barriers found (electronic energies, gas phase; reactants and products apart; machine-learned potential, ±0.6 kcal/mol)

CC(=O)O.N#CCCl

| product | barrier (kcal/mol) | reaction energy (kcal/mol) | kind |
|---|---|---|---|
| CC(=O)OC(=N)CCl | 20.6 | -4.7 | addition |
| C=C(O)OC(=N)CCl | 44.1 | 14.2 | addition |
| CC(O)(O)N=C=CCl | 46.7 | 28.4 | addition |
| CC(O)(O)C(Cl)C#N | 67.9 | 0.7 | addition |

C#[N+][O-].CC(=O)CC#N

| product | barrier (kcal/mol) | reaction energy (kcal/mol) | kind |
|---|---|---|---|
| CC1(CC#N)OC=NO1 | 13.8 | -36.1 | [3+2] cycloaddition |
| CC(=O)Cc1ncno1 | 14.1 | -53.7 | [3+2] cycloaddition |
| CC(=O)CC#N.[C-]#[N+]O | 42.7 | 14.7 | hydrogen shift, carried by another molecule |
| C#N.CC1(CC#N)OO1 | 52.6 | 17.1 |  |

BC(=C)C(C)(Cl)NC

| product | barrier (kcal/mol) | reaction energy (kcal/mol) | kind |
|---|---|---|---|
| [BH2-]=C1C[NH+](C)C1(C)Cl | 44.0 | 33.7 | ring closure (ring of 4) |
| [BH2-]=C(C)C(C)(Cl)[NH+]=C | 46.1 | 35.6 | [1,5] hydrogen shift |
| BC(=C)/C(Cl)=N/C.C | 105.6 | 13.4 | loss of methane |

CC(=O)O.CC(=O)OC#N

| product | barrier (kcal/mol) | reaction energy (kcal/mol) | kind |
|---|---|---|---|
| CC(=O)OC(C)(O)OC#N | 11.1 | -4.0 | addition |